Calculated reactions (electronic energies, gas phase; products apart; closed-shell steps only; from a machine-learned potential)

CSCC/[CH:4]=C\[O:3][NH:2][CH3:1] → CSCC[CH2:4]C=[O:3].[CH2:1]=[NH:2] (fragmentation): broken C1–H5, N2–O3; formed C4–H5; barrier 29 ± 1 kcal/mol, ΔE -26 ± 1 kcal/mol

CSCC/C=[CH:3]\[O:2][NH:1]C → CSCCC=[CH2:3].C[N:1]=[O:2] (fragmentation): broken N1–H4, O2–C3; formed C3–H4; barrier 70 ± 1 kcal/mol, ΔE +20 ± 1 kcal/mol

C[C:2](C)(/C(=C\[CH3:1])CO)[SH:3] → C[C:2](C)=C(C=[CH2:1])CO.[SH2:3] (loss of hydrogen sulfide): broken C1–H4, C2–S3; formed S3–H4; barrier 50 ± 1 kcal/mol, ΔE +15 ± 1 kcal/mol

CC(C)(/[C:2](CO)=[CH:1]\C)[SH:3] → CC1(C)[C:2](CO)([CH2:1]C)[S:3]1 (rearrangement): broken S3–H4; formed C1–H4, C2–S3; barrier 54 ± 1 kcal/mol, ΔE -11 ± 1 kcal/mol

CC(C)(/[C:2](=C\[CH3:1])CO)[SH:3] → CC(C)([CH:2](C=[CH2:1])CO)[SH:3] (rearrangement): broken C1–H4, S3–H5; formed C2–H5, S3–H4; barrier 58 ± 2 kcal/mol, ΔE -2 ± 1 kcal/mol

C=C(CO)[C:1](C#CF)([F:2])[NH:3]F → C=C(CO)/[C:1](C#CF)=[N:3]\F.[FH:2] (loss of hydrogen fluoride): broken C1–F2, N3–H4; formed F2–H4; barrier 44 ± 1 kcal/mol, ΔE 0 ± 1 kcal/mol

C=C(CO)[C:1](F)([C:2]#CF)[NH:3][F:4] → C=C(CO)/[C:1](F)=[N:3]\[C:2]#CF.[FH:4] (loss of hydrogen fluoride): broken C1–C2, N3–F4, N3–H5; formed C2–N3, F4–H5; barrier 56 ± 1 kcal/mol, ΔE -36 ± 1 kcal/mol

OC[C:2](C(F)(C#CF)[NH:3][F:4])=[CH2:1] → OC[C@:2]1([CH2:1][F:4])[C@](F)(C#CF)[NH:3]1 (rearrangement): broken N3–F4; formed C1–F4, C2–N3; barrier 61 ± 2 kcal/mol, ΔE -34 ± 1 kcal/mol

C=C(C[OH:1])C(F)(NF)[C:2]#[C:3]F → C=C1C[O:1][C:3](F)=[CH:2]C1(F)NF (rearrangement): broken O1–H4; formed O1–C3, C2–H4; barrier 68 ± 1 kcal/mol, ΔE -55 ± 1 kcal/mol

CC1(N)C=C[OH+:2][BH-:1]1C → CC(N)(/C=C\[OH:2])[BH:1]C (ring opening): broken B1–O2; barrier 2 ± 1 kcal/mol, ΔE -6 ± 1 kcal/mol

CC1(N)C=C[OH+:3][BH-:2]1[CH3:1] → CC1(N)C=C[O:3][BH:2]1.[CH4:1] (loss of methane): broken C1–B2, O3–H4; formed C1–H4; barrier 29 ± 1 kcal/mol, ΔE -21 ± 1 kcal/mol

CC1(N)C=[CH:2][OH+:3][BH-:1]1C → CC(N)(C=[CH2:2])[B:1](C)[OH:3] (rearrangement): broken B1–H4, C2–O3; formed C2–H4; barrier 63 ± 1 kcal/mol, ΔE -46 ± 1 kcal/mol

C[BH-]1[OH+][CH:3]=[CH:2]C1(C)[NH2:1] → C[BH-]1[OH+][CH2:3][CH:2]2C1(C)[NH:1]2 (rearrangement): broken N1–H4; formed N1–C2, C3–H4; barrier 67 ± 1 kcal/mol, ΔE +6 ± 1 kcal/mol

C[BH-]1C(C)(N)[CH:1]=C[OH+:2]1 → C[BH-]1C(C)(N)[CH2:1]C=[O+:2]1 ([1,3] hydrogen shift): broken O2–H3; formed C1–H3; barrier 70 ± 1 kcal/mol, ΔE -16 ± 1 kcal/mol

CCO/C(=N/[CH:2](C)[Cl:3])[OH:1] → CCOC(/N=[CH:2]/C)=[O:1].[ClH:3] (loss of hydrogen chloride): broken O1–H4, C2–Cl3; formed Cl3–H4; barrier 10 ± 1 kcal/mol, ΔE +6 ± 1 kcal/mol

CCO/C(=N/[CH:2](C)[Cl:3])[OH:1] → CCOC(/N=[CH:2]\C)=[O:1].[ClH:3] (loss of hydrogen chloride): broken O1–H4, C2–Cl3; formed Cl3–H4; barrier 12 ± 1 kcal/mol, ΔE +7 ± 1 kcal/mol

CC(Cl)/[N:4]=C(\O)[O:3][CH2:2][CH3:1] → CC(Cl)[NH:4]C(O)=[O:3].[CH2:1]=[CH2:2] (loss of ethylene): broken C1–H5, C2–O3; formed N4–H5; barrier 46 ± 1 kcal/mol, ΔE -1 ± 1 kcal/mol

CC(Cl)/[N:3]=C(\O)[O:2][CH2:1]C → CC(Cl)[N:3](C(O)=[O:2])[CH2:1]C ([1,3] shift of a group): broken C1–O2; formed C1–N3; barrier 56 ± 1 kcal/mol, ΔE -22 ± 1 kcal/mol

F[C@@:1]12CC[Si@@H:2]1[C:3](=S)[O:4]2 → F[C:1]1=[SiH:2]CC1.S=[C:3]=[O:4] (retro-[2+2] cycloaddition): broken C1–O4, Si2–C3; barrier 38 ± 2 kcal/mol, ΔE +8 ± 1 kcal/mol

F[C@@:1]12CC[Si@@H:2]1C(=S)O2 → F[C:1]1=[O+]C([S-])=[SiH:2]CC1 (ring opening): broken C1–Si2; barrier 43 ± 2 kcal/mol, ΔE +40 ± 2 kcal/mol

F[C@@]12CC[Si@@H:1]1C(=[S:2])O2 → FC12CC[Si:1]1=C([SH:2])O2 ([1,3] hydrogen shift): broken Si1–H3; formed S2–H3; barrier 60 ± 1 kcal/mol, ΔE +25 ± 1 kcal/mol

C=CC(Cl)[N:1]([CH3:2])[O:3]C → C=CC(Cl)[N:1]=[CH2:2].C[OH:3] (loss of methanol): broken N1–O3, C2–H4; formed O3–H4; barrier 59 ± 1 kcal/mol, ΔE -15 ± 1 kcal/mol

C=C[CH:1](Cl)[N:2](C)[O:3]C → C=C/[C:1](Cl)=[N:2]/C.C[OH:3] (loss of methanol): broken C1–H4, N2–O3; formed O3–H4; barrier 62 ± 1 kcal/mol, ΔE -25 ± 1 kcal/mol

CON(C(Cl)[CH:2]=[CH2:1])[CH3:3] → CON1[C@H](Cl)[C@H:2]([CH3:1])[CH2:3]1 (rearrangement): broken C3–H4; formed C1–H4, C2–C3; barrier 98 ± 1 kcal/mol, ΔE -2 ± 1 kcal/mol

C[C@H]1CN[C@@]2(C)C[C@:1]1([SH:2])[O:3]2 → C[C@H]1CN[C@](C)([OH:3])C[C:1]1=[S:2] (rearrangement): broken C1–O3, S2–H4; formed O3–H4; barrier 36 ± 1 kcal/mol, ΔE -13 ± 1 kcal/mol

C[C@H]1CN[C@]2(C)O[C@@:2]1([SH:3])[CH2:1]2 → CC1CNC(C)([CH3:1])O[C:2]1=[S:3] (rearrangement): broken C1–C2, S3–H4; formed C1–H4; barrier 70 ± 1 kcal/mol, ΔE -13 ± 1 kcal/mol